Calculated reaction path (gas phase, no zero-point energy; ±3 kJ/mol)

C=NOC(CCO)NC → C/N=C\CCO.CN=O

21
reactant, positions in Å
C -2.20 0.90 -1.90
N -1.85 0.50 -0.74
O -0.51 0.12 -0.72
C -0.16 -0.23 0.65
C 1.22 -0.85 0.57
C 1.34 -1.92 -0.51
O 0.32 -2.90 -0.42
N -0.23 0.87 1.55
C 0.57 2.04 1.21
H -3.23 1.20 -2.01
H -1.51 0.93 -2.73
H -0.89 -0.97 0.98
H 1.97 -0.08 0.37
H 1.44 -1.27 1.55
H 2.28 -2.45 -0.39
H 1.33 -1.45 -1.50
H -0.48 -2.52 -0.79
H -1.19 1.13 1.67
H 0.44 2.36 0.17
H 1.63 1.84 1.38
H 0.28 2.86 1.86

21
transition state, 182 kJ/mol above the reactant
C -2.43 0.91 -0.82
N -2.17 -0.42 -0.94
O -1.12 -0.70 -1.57
C -0.02 -0.24 0.98
C 1.32 -0.87 1.03
C 1.55 -1.64 -0.29
O 0.57 -2.61 -0.52
N -0.31 0.98 0.75
C 0.70 1.99 0.47
H -3.42 1.14 -0.45
H -1.99 1.57 -1.57
H -0.88 -0.90 1.08
H 2.11 -0.14 1.17
H 1.34 -1.59 1.85
H 2.51 -2.15 -0.22
H 1.61 -0.93 -1.12
H -0.17 -2.16 -0.97
H -1.46 1.09 0.20
H 1.13 1.82 -0.52
H 1.49 1.97 1.21
H 0.23 2.97 0.48

21
product, 108 kJ/mol relative to the reactant
C -2.68 0.95 -1.10
N -2.19 -0.43 -1.03
O -1.29 -0.66 -1.80
C 0.11 -0.19 1.19
C 1.41 -0.91 1.06
C 1.54 -1.60 -0.30
O 0.55 -2.59 -0.49
N -0.13 1.06 1.05
C 1.00 1.95 0.78
H -3.77 0.91 -1.10
H -2.28 1.47 -1.96
H -0.76 -0.81 1.38
H 2.26 -0.24 1.20
H 1.47 -1.68 1.84
H 2.51 -2.09 -0.36
H 1.50 -0.85 -1.10
H -0.19 -2.19 -0.96
H -2.35 1.41 -0.17
H 1.44 1.74 -0.20
H 1.79 1.86 1.53
H 0.64 2.97 0.77

Bond lengths, start to saddle to product (Å; atoms in order): O3-C4 1.46, 2.82, 3.33; N8-H18 1.01, 1.29, 2.56; C1-H18 3.71, 1.41, 1.09


CCO/C(=C/O)C(C)(C)S → CCOC(C=O)=C(C)C.S (loss of hydrogen sulfide)

24
reactant, positions in Å
C 1.21 2.75 1.70
C 1.55 1.54 0.86
O 0.33 0.91 0.52
C 0.41 -0.20 -0.29
C 1.57 -0.72 -0.71
O 1.70 -1.80 -1.54
C -0.96 -0.76 -0.63
C -1.10 -2.18 -0.11
C -2.09 0.10 -0.08
S -1.06 -0.74 -2.48
H 0.68 2.45 2.60
H 0.57 3.43 1.14
H 2.12 3.27 1.98
H 2.18 0.84 1.42
H 2.08 1.83 -0.05
H 2.52 -0.33 -0.41
H 0.91 -1.86 -2.10
H -2.07 -2.60 -0.39
H -0.31 -2.83 -0.48
H -1.04 -2.17 0.98
H -2.06 0.11 1.01
H -2.03 1.13 -0.43
H -3.05 -0.32 -0.40
H -2.12 -1.55 -2.58

24
transition state, 144 kJ/mol above the reactant
C 1.35 2.93 1.44
C 1.61 1.61 0.76
O 0.38 0.91 0.74
C 0.34 -0.29 0.07
C 1.47 -0.87 -0.51
O 1.37 -1.76 -1.43
C -0.94 -0.82 -0.16
C -1.19 -2.30 -0.09
C -2.11 0.04 0.20
S -0.93 -0.71 -2.70
H 0.98 2.77 2.45
H 0.62 3.52 0.89
H 2.28 3.50 1.51
H 2.36 1.04 1.30
H 1.96 1.76 -0.27
H 2.47 -0.50 -0.29
H 0.36 -1.43 -2.10
H -2.06 -2.57 -0.68
H -0.34 -2.89 -0.38
H -1.43 -2.52 0.96
H -2.20 0.07 1.29
H -1.98 1.06 -0.15
H -3.02 -0.38 -0.21
H -1.46 -1.87 -3.09

24
product, 18 kJ/mol relative to the reactant
C 1.17 3.11 0.70
C 0.97 1.76 0.07
O 0.48 0.87 1.08
C 0.29 -0.41 0.62
C 1.56 -1.15 0.44
O 1.73 -2.13 -0.25
C -0.95 -0.92 0.47
C -1.23 -2.34 0.11
C -2.16 -0.07 0.71
S 0.05 -0.69 -2.98
H 1.88 3.05 1.52
H 0.23 3.49 1.09
H 1.55 3.81 -0.04
H 1.91 1.37 -0.34
H 0.24 1.80 -0.75
H 2.40 -0.70 1.00
H 0.70 -1.55 -2.18
H -1.63 -2.39 -0.91
H -0.35 -2.98 0.16
H -2.00 -2.74 0.78
H -2.73 -0.46 1.56
H -1.90 0.96 0.92
H -2.81 -0.11 -0.16
H 0.51 -1.27 -4.09

Changing bonds at start, saddle and product (Å; atoms numbered as listed): O6-H17 0.97, 1.26, 2.26; C7-S10 1.85, 2.55, 3.60; S10-H17 2.30, 1.59, 1.34


CC#CSCC → C=C.CC=C=S (loss of ethylene)

14
reactant, positions in Å
C 0.20 2.45 1.74
C 0.46 1.08 1.32
C 0.68 -0.06 0.99
S 1.00 -1.67 0.58
C 0.51 -1.65 -1.17
C -0.96 -1.37 -1.39
H 0.55 2.61 2.76
H 0.71 3.16 1.09
H -0.87 2.67 1.71
H 1.14 -0.93 -1.69
H 0.79 -2.65 -1.53
H -1.57 -2.13 -0.90
H -1.22 -0.40 -0.98
H -1.19 -1.37 -2.45

14
transition state, 184 kJ/mol above the reactant
C -0.35 1.95 1.34
C 0.34 0.73 0.86
C 1.33 -0.06 0.93
S 2.09 -1.37 0.40
C 0.34 -1.80 -1.21
C -0.65 -0.82 -1.13
H -0.09 2.14 2.38
H -0.07 2.82 0.75
H -1.43 1.82 1.27
H 1.07 -1.75 -2.00
H 0.19 -2.76 -0.75
H -1.60 -1.10 -0.67
H -0.23 0.06 -0.13
H -0.72 -0.10 -1.93

14
product, 59 kJ/mol relative to the reactant
C 0.14 1.98 1.84
C 0.31 0.82 0.90
C 1.24 -0.10 1.03
S 2.34 -1.19 1.18
C -0.05 -1.86 -1.70
C -1.19 -1.24 -2.02
H 0.91 1.97 2.61
H 0.22 2.92 1.30
H -0.83 1.95 2.32
H 0.86 -1.68 -2.25
H -0.01 -2.58 -0.90
H -2.10 -1.42 -1.47
H -0.37 0.70 0.06
H -1.23 -0.52 -2.82

Bond lengths, start to saddle to product (Å; atoms in order): S4-C5 1.82, 2.41, 3.81; C6-H13 1.09, 1.40, 2.96; C2-H13 3.21, 1.33, 1.08